Loss of ammonia, calculated barrier (electronic energies, gas phase; closed-shell steps only; machine-learned potential, ±3 kJ/mol)

barrier in kJ/mol
CP(C)CC(N)C#N → CP(C)/C=C/C#N.N: 284
CP(C)CC(N)C#N → CP(C)/C=C\C#N.N: 280
COCCC(N)(N)C#N → COC/C=C(\N)C#N.N: 326
N#CC(N)(CC1CCC1)C(N)=O → N.N#C/C(=C\C1CCC1)C(N)=O: 331
CC(N)(C#N)CN → C=C(C#N)CN.N: 305
C[C@H](Cl)[C@@H](CN)CF → C=C(CF)C(C)Cl.N: 266
CN(C)CC(N)(C#N)C(F)F → CN(C)/C=C(\C#N)C(F)F.N: 333
CC(=O)CC(N)(C#N)CC(N)=O → CC(=O)/C=C(\C#N)CC(N)=O.N: 287
CC#CC(N)CS → CC#C/C=C/S.N: 281
CC(C)(N)C(Cl)Cl → C=C(C)C(Cl)Cl.N: 305
COCCC(N)(C#N)CCl → COC/C=C(\C#N)CCl.N: 319
N#CC(N)(CO)CF → N.N#C/C(=C/F)CO: 321
COCCC(N)(N)C#N → COCCC(=N)C#N.N: 252
CNC1=C(F)CCC1N → CNC1=C(F)CC=C1.N: 304
CC(=O)OCC(N)(C#N)CCl → CC(=O)O/C=C(/C#N)CCl.N: 294